Calculated reaction energies (gas phase, electronic energies; products apart; from a machine-learned potential, ±0.6 kcal/mol)

C[CH:1]([N:2]=[O:3])[OH:4]>>C[C:1]([NH:2][OH:3])=[O:4]
broken C1-H5, O4-H6; formed N2-H5, O3-H6
energy change -26 kcal/mol

C[CH:1]([N:2]=O)[OH:3]>>C[CH:1]=[O:3].O=[NH:2]
broken C1-N2, O3-H4; formed N2-H4
energy change 22 kcal/mol

O=[N:3][CH:2](O)[CH3:1]>>[O-]/[N+:3]([CH3:1])=[CH:2]/O
broken C1-C2; formed C1-N3
energy change 6 kcal/mol

C[CH:1](O)N=[O:2]>>C/[C:1](O)=N\[OH:2]
broken C1-H3; formed O2-H3
energy change -20 kcal/mol

OC([CH3:1])[N:2]=[O:3]>>OC1[CH2:1][N:2]1[OH:3]
broken C1-H4; formed C1-N2, O3-H4
energy change 14 kcal/mol


Cc1ccc(C[CH:1](N=[O:2])[CH2:3][CH3:4])cc1>>Cc1ccc(C/[CH:1]=N/[OH:2])cc1.[CH2:3]=[CH2:4]
broken C1-C3, C4-H5; formed O2-H5
energy change 13 kcal/mol


CC(Cc1c[cH:3]cc[cH:4]1)[N:1]=[O:2]>>C[C@@H]1CC2=C[C@H:3]3C=C[C@@H:4]2[N:1]1[O:2]3
formed N1-C4, O2-C3
energy change 45 kcal/mol

C[CH:1](Cc1ccccc1)N=[O:2]>>C/[C:1](Cc1ccccc1)=N/[OH:2]
broken C1-H3; formed O2-H3
energy change -18 kcal/mol


OC[C:1]1(/N=[N:2]/F)C[CH2:3]1>>OC[C:1]1=N[N:2](F)[CH2:3]C1
broken C1-C3; formed N2-C3
energy change -9 kcal/mol

OC[C:1]1(/N=[N:2]/F)[CH2:3][CH2:4]1>>OC/[C:1](=N/[NH:2]F)[CH:4]=[CH2:3]
broken C1-C3, C4-H5; formed N2-H5
energy change 7 kcal/mol

F/[N:3]=[N:2]/C1(C[OH:1])CC1>>F[N:3]1[O:1]CC2(CC2)[NH:2]1
broken O1-H4; formed O1-N3, N2-H4
energy change 33 kcal/mol


CC[C@H](OC)[C@:1](C)([OH:2])[Br:3]>>CCC(OC)[C:1](C)=[O:2].[BrH:3]
broken C1-Br3, O2-H4; formed Br3-H4
energy change 11 kcal/mol

CC[C@H:1](OC)[C@:2](C)(O)[Br:3]>>CC/[C:1](OC)=[C:2](/C)O.[BrH:3]
broken C1-H4, C2-Br3; formed Br3-H4
energy change 23 kcal/mol

CC[C@H](OC)[C@:1](Br)([CH3:2])[OH:3]>>CCC(OC)[C:1](Br)=[CH2:2].[OH2:3]
broken C1-O3, C2-H4; formed O3-H4
energy change 18 kcal/mol

CC[C@H:1](OC)[C@@:2](C)(Br)[OH:3]>>CC/[C:1](OC)=[C:2](\C)Br.[OH2:3]
broken C1-H4, C2-O3; formed O3-H4
energy change 18 kcal/mol


N[C@:1]12[CH2:2][C@H:3]1[C@H:4]2F>>N/[C:1]([CH:3]=[CH2:2])=[CH:4]\F
broken C1-C2, C3-C4
energy change -31 kcal/mol

N[C@:1]12[CH2:2][C@H:3]1[C@H:4]2F>>N[C:1](=[CH2:2])/[CH:3]=[CH:4]\F
broken C1-C4, C2-C3
energy change -31 kcal/mol

F[C@@H]1[C@H]2[C@:2]1([NH2:1])[CH2:3]2>>F[C@@H]1[C@@H]([CH3:3])[C:2]1=[NH:1]
broken N1-H4, C2-C3; formed C3-H4
energy change -6 kcal/mol